Computed reactions and their energies (gas phase, no zero-point energy; relative to separate molecules; closed-shell steps only; from a machine-learned potential, ±0.5 kcal/mol)

From CC(=O)CC(=O)/N=C\N

| product | reaction energy (kcal/mol) |
|---|---|
| CC(=O)C/C(O)=N/C=N | 8 |
| C/C(O)=C\C(=O)/N=C\N | 6 |
| C=C(O)CC(=O)/N=C\N | 8 |

* * *

From COc1ccccc1.O=[O+][O-]

| product | reaction energy (kcal/mol) |
|---|---|
| CO[C@@]12C=CC=C[C@@H]1OOO2 | -27 |
| COC1=C[C@@H]2OOO[C@@H]2C=C1 | -25 |
| COC1=CC=C[C@@H]2OOO[C@H]12 | -24 |
| COc1cccc(OOO)c1 | -45 |
| COc1ccc(OOO)cc1 | -44 |
| COc1ccccc1OOO | -44 |

* * *

From O=NOc1ccc(S)cc1

| product | reaction energy (kcal/mol) |
|---|---|
| O=NOC1=CCC(=S)C=C1 | 24 |
| O=NOC1C=CC(=S)C=C1 | 23 |